Calculated reaction energies (electronic energies, gas phase; relative to separate molecules; products apart, ions in contact; closed-shell steps only; from a machine-learned potential)

Reactant: C=CC(C)(N=C)OCC
Product: C=C/C(C)=N/C.CC=O
Reaction energy: 2 ± 1 kcal/mol

Reactant: C=CC(C)(N=C)OCC
Product: C=N/C(C)=C/C.CC=O
Reaction energy: 3 ± 1 kcal/mol

Reactant: C=CC(C)(N=C)OCC
Product: C#N.C/C=C(/C)OCC
Reaction energy: 1 ± 1 kcal/mol

Reactant: C=CC(C)(N=C)OCC
Product: CCO[C@@]1(C)[C@@H]2CCN21
Reaction energy: 17 ± 1 kcal/mol

Reactant: C=CC(C)(N=C)OCC
Product: C#C.CCO/C(C)=N/C
Reaction energy: 25 ± 1 kcal/mol

Reactant: C=CC(C)(N=C)OCC
Product: C=CC(=C)N=C.CCO
Reaction energy: 15 ± 1 kcal/mol

Reactant: C=CC(C)(N=C)OCC
Product: C=CC(C)=O.C=NCC
Reaction energy: 2 ± 1 kcal/mol

---

Reactant: CNC(C)CC(=O)Cl
Product: C/C=N/C.C=C(O)Cl
Reaction energy: 35 ± 1 kcal/mol

Reactant: CNC(C)CC(=O)Cl
Product: C[NH2+]C(C)C=C=O.[Cl-]
Reaction energy: 17 ± 1 kcal/mol

Reactant: CNC(C)CC(=O)Cl
Product: C[C@@H]1C[C@@](O)(Cl)N1C
Reaction energy: 12 ± 1 kcal/mol

Reactant: CNC(C)CC(=O)Cl
Product: CNC(C)(Cl)CC=O
Reaction energy: 5 ± 1 kcal/mol

Reactant: CNC(C)CC(=O)Cl
Product: CNC(C)/C=C(/O)Cl
Reaction energy: 19 ± 1 kcal/mol

Reactant: CNC(C)CC(=O)Cl
Product: C[C@@H]1C[C@@]2(O)CN12.Cl
Reaction energy: 44 ± 1 kcal/mol

---

Reactant: BrC12CC1=N2.CC1C=NC1=S
Product: C[C@@H]1C(=S)N[C@@H]1N1C2=C[C@@]21Br
Reaction energy: -20 ± 1 kcal/mol

---

Reactant: F/C=C1/OC1=S.NCC1=CNO1
Product: NC[C@@]12ON[C@@H]1[C@]1(O/C1=C/F)S2
Reaction energy: -32 ± 1 kcal/mol

Reactant: F/C=C1/OC1=S.NCC1=CNO1
Product: FC([NH2+]CC1=CNO1)C1=C([S-])O1
Reaction energy: 8 ± 1 kcal/mol

---

Reactant: C=COC(C)(C=C)CO
Product: C/C(=C/CCC=O)CO
Reaction energy: -19 ± 1 kcal/mol

Reactant: C=COC(C)(C=C)CO
Product: C=CC(=C)CO.CC=O
Reaction energy: 5 ± 1 kcal/mol

Reactant: C=COC(C)(C=C)CO
Product: C/C=C(/C)CO.C=C=O
Reaction energy: 5 ± 1 kcal/mol

Reactant: C=COC(C)(C=C)CO
Product: C=C/C(C)=C\O.CC=O
Reaction energy: -1 ± 1 kcal/mol

Reactant: C=COC(C)(C=C)CO
Product: C=C=C(C)CO.CC=O
Reaction energy: 17 ± 1 kcal/mol

Reactant: C=COC(C)(C=C)CO
Product: C=C[C@@]1(C)CO[C@H](C)O1
Reaction energy: -17 ± 1 kcal/mol

---

Reactant: CC[C@@H](C)OC#C[C@H](C)P
Product: C/C=C\C.CC(P)C=C=O
Reaction energy: -10 ± 1 kcal/mol

Reactant: CC[C@@H](C)OC#C[C@H](C)P
Product: C=CCC.CC(P)C=C=O
Reaction energy: -8 ± 1 kcal/mol

Reactant: CC[C@@H](C)OC#C[C@H](C)P
Product: C/C=C/C.CC(P)C#CO
Reaction energy: 19 ± 1 kcal/mol

---

Reactant: C=C=C(C)C1=NNCCC1=S
Product: C#C/C(C)=C1/N=[NH+]CCC1[S-]
Reaction energy: 34 ± 2 kcal/mol

Reactant: C=C=C(C)C1=NNCCC1=S
Product: C#C/C(C)=C1\NNCCC1=S
Reaction energy: 14 ± 1 kcal/mol

Reactant: C=C=C(C)C1=NNCCC1=S
Product: C=C=C(C)C1=C([S-])CC=[NH+]N1
Reaction energy: 33 ± 1 kcal/mol

---

Reactant: C=COC(C)N=C=S
Product: C/C=N\C(=S)CC=O
Reaction energy: 0 ± 1 kcal/mol

Reactant: C=COC(C)N=C=S
Product: C/C=N/C=S.C=C=O
Reaction energy: 28 ± 1 kcal/mol

Reactant: C=COC(C)N=C=S
Product: Cc1nc(=S)cco1.[H][H]
Reaction energy: 12 ± 1 kcal/mol

Reactant: C=COC(C)N=C=S
Product: CC1C(=S)N1CC=O
Reaction energy: 25 ± 1 kcal/mol

---

Reactant: CN(O)C(F)Cl
Product: C=NC(F)Cl.O
Reaction energy: -19 ± 1 kcal/mol

Reactant: CN(O)C(F)Cl
Product: C/N=C(/F)Cl.O
Reaction energy: -25 ± 1 kcal/mol

Reactant: CN(O)C(F)Cl
Product: CN(F)C(O)Cl
Reaction energy: 8 ± 1 kcal/mol

Reactant: CN(O)C(F)Cl
Product: CNC(O)(F)Cl
Reaction energy: -42 ± 1 kcal/mol

---

Reactant: C=C(CC)CCON(C)C
Product: C=C(CC)CCO.C=NC
Reaction energy: -16 ± 1 kcal/mol

Reactant: C=C(CC)CCON(C)C
Product: C=C(CC)CC=O.CNC
Reaction energy: -22 ± 1 kcal/mol

Reactant: C=C(CC)CCON(C)C
Product: C[C@@H]1C[C@@H]1CCON(C)C
Reaction energy: 7 ± 1 kcal/mol

---

Reactant: O=C=C(F)CN1OS1.OCCCC=S
Product: O=C(OCCCC=S)C(F)CN1OS1
Reaction energy: -52 ± 1 kcal/mol

Reactant: O=C=C(F)CN1OS1.OCCCC=S
Product: C=C(F)C=O.O=NSOCCCC=S
Reaction energy: -33 ± 1 kcal/mol

Reactant: O=C=C(F)CN1OS1.OCCCC=S
Product: O=CC(F)(CN1OS1)OCCCC=S
Reaction energy: -31 ± 1 kcal/mol

---

Reactant: C[C@@H]1C[C@@H]1C(Br)=C=O
Product: C=CC/C=C(/Br)C=O
Reaction energy: -7 ± 1 kcal/mol

Reactant: C[C@@H]1C[C@@H]1C(Br)=C=O
Product: C/C=C\C=C(\Br)C=O
Reaction energy: -13 ± 1 kcal/mol

Reactant: C[C@@H]1C[C@@H]1C(Br)=C=O
Product: OC1=C(Br)[C@H]2C[C@H]2C1
Reaction energy: -13 ± 1 kcal/mol

Reactant: C[C@@H]1C[C@@H]1C(Br)=C=O
Product: C[C@@H]1[C@@H]2C(=O)[C@@H](Br)[C@H]12
Reaction energy: -4 ± 1 kcal/mol